Calculated barriers (gas phase, electronic energies; relative to separate molecules; closed-shell steps only)

reactant: BC(N)C#CBr
product: [NH2+]=C[BH2-]C#CBr
barrier: 7 ± 1 kcal/mol

reactant: C=CC(Cl)CO
product: C/C=C/Cl.C=O
barrier: 48 ± 1 kcal/mol

reactant: C=CC(Cl)CO
product: C/C=C\Cl.C=O
barrier: 49 ± 1 kcal/mol

reactant: C=CC(Cl)CO
product: C=CCC=O.Cl
barrier: 55 ± 1 kcal/mol

reactant: C=CC(Cl)CO
product: C=C/C=C/O.Cl
barrier: 57 ± 1 kcal/mol

reactant: C=CC(Cl)CO
product: OC[C@H]1C[C@H]1Cl
barrier: 68 ± 2 kcal/mol

reactant: C=CC(Cl)CO
product: C[C@H]1OC[C@@H]1Cl
barrier: 71 ± 1 kcal/mol

reactant: C=CC(Cl)CO
product: C[C@H]1OC[C@H]1Cl
barrier: 71 ± 1 kcal/mol

reactant: C=CC(Cl)CO
product: ClC1CCOC1
barrier: 72 ± 1 kcal/mol

reactant: C=CC(Cl)CO
product: C=CCCl.C=O
barrier: 97 ± 1 kcal/mol

reactant: C=C(C)/C=C\Br.CC(C)C(N)S
product: CC(C)/C=C\Br.CC(C)C(N)=S
barrier: 33 ± 1 kcal/mol

reactant: C=C(C)C(C)(C)C(C)O
product: C=CC(C)(C)C(=C)C.O
barrier: 71 ± 1 kcal/mol

reactant: C=C(C)C(C)(C)C(C)O
product: CC1(C)CC(O)C1(C)C
barrier: 76 ± 2 kcal/mol

reactant: C=C(C)C(C)(C)C(C)O
product: C[C@H]1CO[C@H](C)C1(C)C
barrier: 78 ± 1 kcal/mol

reactant: C=C(C)C(C)(C)C(C)O
product: C=C(C)C(C)C.CC=O
barrier: 89 ± 1 kcal/mol

reactant: C=C(C)C(C)(C)C(C)O
product: C.C=C(C)C(C)(C)C=O
barrier: 90 ± 1 kcal/mol

reactant: C=C(C)C(C)(C)C(C)O
product: C=C(C)C(C)C.C=CO
barrier: 109 ± 1 kcal/mol

reactant: COC1=N[SiH2]CC1
product: CN1[SiH2]CCC1=O
barrier: 57 ± 1 kcal/mol

reactant: COC1=N[SiH2]CC1
product: COC1=CC[SiH2]N1
barrier: 90 ± 1 kcal/mol

reactant: COC1=N[SiH2]CC1
product: COC(=N)CC=[SiH2]
barrier: 91 ± 1 kcal/mol

reactant: COC1=N[SiH2]CC1
product: C/C=C(\N=[SiH2])OC
barrier: 98 ± 1 kcal/mol

reactant: CCO[C@]1(F)C[C@@H]1C
product: C/C=C(/CF)OCC
barrier: 66 ± 2 kcal/mol

reactant: CCO[C@]1(F)C[C@@H]1C
product: CCOC1=CC1C.F
barrier: 69 ± 1 kcal/mol

reactant: CCO[C@]1(F)C[C@@H]1C
product: C=C(C)C(F)OCC
barrier: 72 ± 1 kcal/mol

reactant: CCO[C@]1(F)C[C@@H]1C
product: C=CC(C)(F)OCC
barrier: 72 ± 1 kcal/mol

reactant: CCO[C@]1(F)C[C@@H]1C
product: CC1C=C1F.CCO
barrier: 88 ± 1 kcal/mol